Computed barriers for different R in [R]CN=[N+]=[N-] with phosphaethene ([3+2] cycloaddition) (electronic energies, gas phase; relative to separate molecules; lowest routes found; ±2 kJ/mol)

R = oxiranyl: C=P.[N-]=[N+]=NCC1CO1 → C1N=NN(CC2CO2)P1

| R | barrier relative to R = H (kJ/mol) | reaction energy (kJ/mol) |
|---|---|---|
| methyl | -1 | -156 |
| oxiranyl | -1 | -163 |
| cyano | 0 | -164 |
| H | 0 | -157 |
| nitro | 7 | -168 |
(R = H: 21 kJ/mol)